Easiest reactions found, calculated (gas phase, electronic energies; reactants and products apart; closed-shell steps only; machine-learned potential)

From Cc1[nH]c(=S)n(F)c1C

| product | barrier (kcal/mol) | reaction energy (kcal/mol) |
|---|---|---|
| CC1=NC(F)([S-])[NH+]=C1C | 18.4 ± 0.6 | -17.1 ± 0.6 |
| Cc1nc(S)n(F)c1C | 39.8 ± 0.7 | +6.8 ± 0.6 |
| C/C(=N\F)C(C)N=C=S | 62.6 ± 0.6 | +3.7 ± 0.6 |

* * *

From N=C(P)NC(O)/N=C/N

| product | barrier (kcal/mol) | reaction energy (kcal/mol) |
|---|---|---|
| N=C(P)NC(N)/N=C/O | 32.7 ± 0.6 | +4.4 ± 0.6 |
| N[C@@H]1NC(=P)N[C@@H](O)N1 | 42.5 ± 0.7 | +2.1 ± 0.7 |
| N[C@@H]1NC(P)=N[C@H](O)N1 | 47.9 ± 0.6 | +1.2 ± 0.6 |
| N=C(P)/N=C/N=C/N.O | 54.1 ± 0.6 | +17.9 ± 0.6 |
| N=C(P)/N=C\N=C\N.O | 62.5 ± 0.6 | +17.9 ± 0.6 |
| N/C=N/C(O)NC(N)=P | 72.9 ± 0.6 | +1.7 ± 0.7 |

* * *

From CC(=[OH+])C1[BH2-]C1.ON1C=CN1

| product | barrier (kcal/mol) | reaction energy (kcal/mol) |
|---|---|---|
| BC[C@@H](C(C)=O)[C@@H]1CNN1O | 31.7 ± 0.8 | -35.5 ± 0.8 |
| BC[C@@H](C(=C)O)[C@@H]1CNN1O | 38.7 ± 0.8 | -23.7 ± 0.8 |

* * *

From CC[C@@]1(F)C(=O)CC[C@@H]1C

| product | barrier (kcal/mol) | reaction energy (kcal/mol) |
|---|---|---|
| C/C=C1\C(=O)CCC1C.F | 57.1 ± 0.7 | +11.1 ± 0.7 |
| C/C=C1/C(=O)CCC1C.F | 57.4 ± 0.7 | +10.2 ± 0.7 |
| C=C.CC1CCC(O)=C1F | 66.1 ± 0.7 | +40.4 ± 0.7 |
| C=CCC/C(O)=C(/F)CC | 73.4 ± 0.7 | +29.8 ± 0.7 |

* * *

From CC1(Cl)CNO1.COCC(O)O

| product | barrier (kcal/mol) | reaction energy (kcal/mol) |
|---|---|---|
| CC(=O)CN.COCC(=O)O.Cl | 54.5 ± 2.2 | -58.6 ± 0.8 |

* * *

From C=CCN1C/C1=C(\C)Br

| product | barrier (kcal/mol) | reaction energy (kcal/mol) |
|---|---|---|
| C=CCC(C)(Br)C1=NC1 | 34.1 ± 0.7 | -9.6 ± 0.6 |
| C=CC/N=C(/C)C(=C)Br | 54.5 ± 2.1 | -23.0 ± 0.6 |
| C=C=C.CC(Br)C1=NC1 | 64.7 ± 0.6 | +27.4 ± 0.6 |

* * *

From C#COC1=CNC1

| product | barrier (kcal/mol) | reaction energy (kcal/mol) |
|---|---|---|
| C#COC(=C)C=N | 30.6 ± 0.5 | -24.6 ± 0.5 |
| C=C1OC12C=NC2 | 62.5 ± 0.5 | -22.2 ± 0.5 |
| [C]1CC2=C(CN2)O1 | 67.9 ± 2.1 | +19.5 ± 0.5 |
| C#CC1NCC1=O | 71.5 ± 2.1 | -36.4 ± 0.5 |
| C1=CNC=1.C=C=O | 84.5 ± 2.1 | +69.0 ± 2.1 |

* * *

From C[C@@H]1C(=O)ONC[C@H]1O

| product | barrier (kcal/mol) | reaction energy (kcal/mol) |
|---|---|---|
| CC1C(=O)[NH+]([O-])CC1O | 34.1 ± 0.6 | +20.3 ± 0.6 |
| C[C@H](C(=O)O)[C@H](O)C=N | 57.9 ± 0.7 | -32.8 ± 0.6 |
| C[C@@H]1C(=O)O[C@@H](N)[C@H]1O | 63.3 ± 0.6 | -43.1 ± 0.6 |
| C[C@H]1[C@H]2CNO[C@]1(O)O2 | 67.9 ± 0.6 | +24.6 ± 0.7 |
| C[C@H]1[C@H](O)CN2O[C@@]12O | 70.0 ± 0.7 | +14.0 ± 0.6 |
| C[C@@H]1C(=O)O[C@H](N)[C@H]1O | 70.5 ± 0.6 | -43.7 ± 0.6 |
| CC(=C=O)C(O)CNO | 76.5 ± 0.6 | +28.9 ± 0.6 |

* * *

From CO[C@@](C)(C(O)O)[C@@H]1CN1

| product | barrier (kcal/mol) | reaction energy (kcal/mol) |
|---|---|---|
| CO[C@@](C)(C=O)[C@@H]1CN1.O | 53.9 ± 0.7 | +13.9 ± 0.7 |
| C/N=C/C(C)(OC)C(O)O | 68.5 ± 0.7 | -10.2 ± 0.7 |
| COC(C)(C(C)=N)C(O)O | 68.9 ± 2.1 | -19.6 ± 0.7 |
| COC(C)(/C=C/N)C(O)O | 69.9 ± 0.7 | -11.7 ± 0.7 |
| CO[C@H](C)[C@@H]1CN1.O=CO | 93.2 ± 0.7 | +4.2 ± 0.7 |

* * *

From C=C(C)PCBr.O[C@H]1C[C@H](F)C1

| product | barrier (kcal/mol) | reaction energy (kcal/mol) |
|---|---|---|
| CC(C)(O[C@H]1C[C@H](F)C1)PCBr | 49.2 ± 0.8 | -14.5 ± 0.8 |
| C[C@@H](CO[C@H]1C[C@H](F)C1)PCBr | 53.3 ± 0.8 | -15.5 ± 0.8 |

* * *

From CC[C@@]1(C)CS[C@]1(O)[SiH2]C

| product | barrier (kcal/mol) | reaction energy (kcal/mol) |
|---|---|---|
| CCC(C)(CS)C(=O)[SiH2]C | 40.1 ± 0.7 | -2.7 ± 0.7 |
| C=S.CC/C(C)=C(\O)[SiH2]C | 48.8 ± 0.7 | +29.6 ± 0.7 |
| CCC(C)(CS)/C(O)=[SiH]/C | 58.2 ± 0.7 | +28.5 ± 0.7 |
| CCC(C)CSC(=O)[SiH2]C | 80.0 ± 0.7 | -12.9 ± 0.7 |

* * *

From C=NC(=C)OO.C[C@@H]1C(Cl)[C@H]1C

| product | barrier (kcal/mol) | reaction energy (kcal/mol) |
|---|---|---|
| C/C(=N\CC1(Cl)[C@@H](C)[C@@H]1C)OO | 38.7 ± 0.8 | -40.4 ± 0.8 |
| C/C(=N\C[C@]1(C)[C@H](C)[C@H]1Cl)OO | 40.4 ± 0.8 | -39.4 ± 0.8 |